Lowest calculated barriers found (electronic energies, gas phase; reactants and products apart; closed-shell steps only)

reaction, barrier, reaction energy (eV)
CO[C@H]1S[C@@H]2[C@@H](CN)[C@@H]21 >> CO/C=C/C(C=S)CN  1.38 ± 0.03  -0.32 ± 0.03
CO[C@H]1S[C@@H]2[C@@H](CN)[C@@H]21 >> CO[C@H]1S[C@H]1/C=C\CN  2.81 ± 0.09  -0.38 ± 0.03
C/N=C1/CCC(=O)[Si]1(C)O >> C[N+]1=CCCC(=O)[Si]1(C)[O-]  2.68 ± 0.03  0.02 ± 0.03
C/N=C1/CCC(=O)[Si]1(C)O >> C.C/N=C1/CCC(=O)[Si]1=O  3.00 ± 0.03  1.93 ± 0.03
C/N=C1/CCC(=O)[Si]1(C)O >> C/[NH+]=C1/CCC(=O)[Si]1(C)[O-]  3.01 ± 0.03  0.92 ± 0.03
C/N=C1/CCC(=O)[Si]1(C)O >> C=C/C(=N/C)[Si](C)(O)C=O  3.02 ± 0.03  0.91 ± 0.03
C/N=C(/OC(Cl)OC)N(C)S >> C/N=C(\Cl)N(C)S.COC=O  1.28 ± 0.03  -0.15 ± 0.03
C/N=C(/OC(Cl)OC)N(C)S >> C=N/C(=N/C)OC(Cl)OC.S  2.37 ± 0.03  0.38 ± 0.03
C/N=C(/OC(Cl)OC)N(C)S >> C/N=C(/OC=O)N(C)S.CCl  2.95 ± 0.03  -0.08 ± 0.03
C/N=C(/OC(Cl)OC)N(C)S >> CN(C)C(=O)N(C)S.O=CCl  3.11 ± 0.03  -0.73 ± 0.03
C#COC(O)(Cl)COC >> C=C=O.COCC(=O)Cl  0.85 ± 0.03  -1.32 ± 0.03
C#COC(O)(Cl)COC >> C#COC(=O)COC.Cl  1.28 ± 0.03  0.02 ± 0.03
C#COC(O)(Cl)COC >> C=C=O.CO/C=C(\O)Cl  1.47 ± 0.03  -0.53 ± 0.03
C#COC(O)(Cl)COC >> C=C=O.CO/C=C(/O)Cl  1.60 ± 0.03  -0.45 ± 0.03
C#COC(O)(Cl)COC >> C#CO.COCC(=O)Cl  1.78 ± 0.03  0.14 ± 0.03
C#COC(O)(Cl)COC >> C#CCl.COCC(=O)O  1.93 ± 0.03  -0.40 ± 0.03
NB1C/C1=C\S.PO[C@]12C[C@H]1N2 >> NB1C[C@@H]1[C@@H](S)N1[C@@H]2C[C@@]21OP  3.34 ± 0.04  -0.95 ± 0.04
FCCC1=COCC1 >> C=CC1=COCC1.F  2.64 ± 0.02  0.33 ± 0.02
FCCC1=COCC1 >> C/C=C(\C=O)CCF  3.04 ± 0.02  -0.11 ± 0.02
FCCC1=COCC1 >> FCCC1=C[OH+]C[CH-]1  3.64 ± 0.02  3.24 ± 0.02
O=C1C=C(CP)C1F >> O=C=C/C(=C/F)CP  1.12 ± 0.02  0.04 ± 0.03
O=C1C=C(CP)C1F >> C#CCP.O=C=CF  2.83 ± 0.02  2.44 ± 0.03
O=C1C=C(CP)C1F >> OC1=C[C@]2(CP2)[C@H]1F  2.91 ± 0.02  0.57 ± 0.02
O=C1C=C(CP)C1F >> O=C1C[C@]2(CP2)[C@H]1F  2.95 ± 0.02  0.06 ± 0.02
O=C1C=C(CP)C1F >> OC1=C/C(=C\P)C1F  3.83 ± 0.03  0.52 ± 0.02
CC1=CONC(C=O)C1=O >> CC(=C=O)C=O.N=CC=O  1.59 ± 0.03  -0.30 ± 0.03
CC1=CONC(C=O)C1=O >> C=C1C(=O)[C@H]2NO[C@@H]1[C@H]2O  2.53 ± 0.03  0.49 ± 0.03
CC1=CONC(C=O)C1=O >> C/C(=C/O)C(=O)C(=N)C=O  2.67 ± 0.03  -1.33 ± 0.03